Calculated reactions, lowest barriers found (gas phase, no zero-point energy; relative to separate molecules; products apart, ions in contact; closed-shell steps only)

reactant: C#CC=[N+]=[N-]
product: C#CC1N=N1
barrier: 41.8 ± 2.1 kcal/mol
reaction energy: +10.8 ± 0.4 kcal/mol

reactant: C#CC=[N+]=[N-]
product: C1=CN=NC=1
barrier: 61.2 ± 2.0 kcal/mol
reaction energy: +43.4 ± 2.0 kcal/mol


reactant: CC(=O)[C@@H](O)C[C@@H](C)N
product: C[C@@H](N)CC(=O)[C@@H](C)O
barrier: 46.0 ± 0.6 kcal/mol
reaction energy: +1.6 ± 0.6 kcal/mol

reactant: CC(=O)[C@@H](O)C[C@@H](C)N
product: C[C@@H](N)C[C@@H]1O[C@@]1(C)O
barrier: 60.7 ± 0.6 kcal/mol
reaction energy: +20.5 ± 0.6 kcal/mol

reactant: CC(=O)[C@@H](O)C[C@@H](C)N
product: C=CCC(O)C(C)=O.N
barrier: 78.1 ± 0.6 kcal/mol
reaction energy: +18.0 ± 0.6 kcal/mol

reactant: CC(=O)[C@@H](O)C[C@@H](C)N
product: CC(=O)/C=C\C(C)N.O
barrier: 78.9 ± 0.6 kcal/mol
reaction energy: +16.2 ± 0.6 kcal/mol

reactant: CC(=O)[C@@H](O)C[C@@H](C)N
product: C.CC(N)CC(O)=C=O
barrier: 85.4 ± 0.6 kcal/mol
reaction energy: +37.3 ± 0.6 kcal/mol

reactant: CC(=O)[C@@H](O)C[C@@H](C)N
product: CC(=O)C=O.CC(C)N
barrier: 87.4 ± 0.6 kcal/mol
reaction energy: +21.4 ± 0.6 kcal/mol

reactant: CC(=O)[C@@H](O)C[C@@H](C)N
product: CC(=O)NC(C)CCO
barrier: 91.7 ± 0.6 kcal/mol
reaction energy: -10.7 ± 0.6 kcal/mol

reactant: CC(=O)[C@@H](O)C[C@@H](C)N
product: CC(N)CC=O.CC=O
barrier: 97.6 ± 0.6 kcal/mol
reaction energy: +22.9 ± 0.6 kcal/mol

reactant: CC(=O)[C@@H](O)C[C@@H](C)N
product: CC(=O)C(C)O.CC=N
barrier: 105.9 ± 0.6 kcal/mol
reaction energy: +19.3 ± 0.6 kcal/mol


reactant: C/N=C1\N[C@@H](C)[Si@H](C)C=C1N
product: C.C/N=C1\N=C[SiH](C)C=C1N
barrier: 81.6 ± 2.1 kcal/mol
reaction energy: +21.8 ± 0.8 kcal/mol


reactant: C=NC/N=C/SN
product: C=NC.N#CSN
barrier: 44.1 ± 0.5 kcal/mol
reaction energy: +8.4 ± 0.5 kcal/mol

reactant: C=NC/N=C/SN
product: C#N.C=NCSN
barrier: 50.2 ± 0.5 kcal/mol
reaction energy: +9.2 ± 0.5 kcal/mol

reactant: C=NC/N=C/SN
product: C#N.C=[N+]=C.N[S-]
barrier: 71.7 ± 2.1 kcal/mol
reaction energy: +49.1 ± 2.1 kcal/mol

reactant: C=NC/N=C/SN
product: C=N[CH-]/[NH+]=C/SN
barrier: 73.1 ± 0.5 kcal/mol
reaction energy: +23.9 ± 0.5 kcal/mol

reactant: C=NC/N=C/SN
product: C#[N+]CN=C.N[S-]
barrier: 75.6 ± 2.1 kcal/mol
reaction energy: +67.6 ± 2.1 kcal/mol

reactant: C=NC/N=C/SN
product: C=NC/N=C/[SH]=N
barrier: 83.3 ± 0.5 kcal/mol
reaction energy: +45.8 ± 0.5 kcal/mol

reactant: C=NC/N=C/SN
product: NSC1=NCNC1
barrier: 84.5 ± 0.5 kcal/mol
reaction energy: -19.3 ± 0.5 kcal/mol


reactant: CC(C)C=[N+]=[N-].CN(C)C
product: CC(C)[CH-][N+](C)(C)C.N#N
barrier: 29.7 ± 0.7 kcal/mol
reaction energy: +4.2 ± 0.8 kcal/mol

reactant: CC(C)C=[N+]=[N-].CN(C)C
product: CC(C)C(CN(C)C)[NH+]=[N-]
barrier: 78.3 ± 2.1 kcal/mol
reaction energy: +4.1 ± 0.7 kcal/mol


reactant: C=[N+]=[N-].CCO
product: N#N.[CH2-][OH+]CC
barrier: 29.4 ± 0.4 kcal/mol
reaction energy: +22.0 ± 0.4 kcal/mol

reactant: C=[N+]=[N-].CCO
product: C=NNC(C)O
barrier: 49.6 ± 0.4 kcal/mol
reaction energy: -24.4 ± 0.4 kcal/mol

reactant: C=[N+]=[N-].CCO
product: C=NNCCO
barrier: 59.5 ± 0.4 kcal/mol
reaction energy: -16.0 ± 0.4 kcal/mol


reactant: C=P(C)(C)C.[N-]=[N+]=CCC(=O)O
product: CP1(C)(C)CN=NC1CC(=O)O
barrier: 13.5 ± 0.8 kcal/mol
reaction energy: -13.4 ± 0.9 kcal/mol


reactant: COC(N)C(=O)/C=C/SC
product: CO.CS/C=C/C(=O)C=N
barrier: 57.6 ± 0.7 kcal/mol
reaction energy: +15.9 ± 0.7 kcal/mol

reactant: COC(N)C(=O)/C=C/SC
product: CO[C@@H]1N[C@]1(O)/C=C/SC
barrier: 59.3 ± 0.7 kcal/mol
reaction energy: +24.9 ± 0.7 kcal/mol

reactant: COC(N)C(=O)/C=C/SC
product: COC=N.CSCC=C=O
barrier: 64.3 ± 0.7 kcal/mol
reaction energy: +17.5 ± 0.7 kcal/mol

reactant: COC(N)C(=O)/C=C/SC
product: COC(N)C(O)=C=CSC
barrier: 70.5 ± 0.7 kcal/mol
reaction energy: +24.6 ± 0.7 kcal/mol


reactant: C=P(C)(C)C.CC#CC=[N+]=[N-]
product: CC#C/C=N/[N-]C[P+](C)(C)C
barrier: 5.0 ± 0.8 kcal/mol
reaction energy: -15.5 ± 0.8 kcal/mol

reactant: C=P(C)(C)C.CC#CC=[N+]=[N-]
product: C=P(C)(C)C/[N+]([NH-])=C/C#CC
barrier: 31.0 ± 0.8 kcal/mol
reaction energy: -3.1 ± 0.8 kcal/mol


reactant: [N-]=[N+]=Cc1ccc([N+](=O)[O-])cc1
product: [N-]=[N+]=CC1=CC2O[N+]([O-])=C2C=C1
barrier: 64.1 ± 0.9 kcal/mol
reaction energy: +56.9 ± 0.9 kcal/mol

reactant: [N-]=[N+]=Cc1ccc([N+](=O)[O-])cc1
product: [N-]=[N+]=Cc1ccc(ON=O)cc1
barrier: 66.0 ± 0.9 kcal/mol
reaction energy: +3.0 ± 0.9 kcal/mol


reactant: COC=[N+]=[N-].O=P(O)(O)O
product: COC1N=NP(O)(O)(O)O1
barrier: 23.0 ± 0.7 kcal/mol
reaction energy: -11.7 ± 0.7 kcal/mol


reactant: NC#CC1=C(CO)CO1
product: C=C(CO)C(=O)C#CN
barrier: 26.9 ± 0.6 kcal/mol
reaction energy: -25.5 ± 0.6 kcal/mol

reactant: NC#CC1=C(CO)CO1
product: C=C1COC1=C=C(N)O
barrier: 56.5 ± 0.7 kcal/mol
reaction energy: -13.1 ± 0.6 kcal/mol

reactant: NC#CC1=C(CO)CO1
product: NC=C=C1OCC12CO2
barrier: 60.0 ± 0.6 kcal/mol
reaction energy: +7.3 ± 0.6 kcal/mol

reactant: NC#CC1=C(CO)CO1
product: N=C=C=C1OCC1CO
barrier: 60.8 ± 0.7 kcal/mol
reaction energy: -8.2 ± 0.6 kcal/mol

reactant: NC#CC1=C(CO)CO1
product: N=C=C=C=C(CO)CO
barrier: 62.7 ± 0.6 kcal/mol
reaction energy: -5.1 ± 0.7 kcal/mol

reactant: NC#CC1=C(CO)CO1
product: NC1=C=C2OCC2CO1
barrier: 70.2 ± 0.6 kcal/mol
reaction energy: -6.7 ± 0.6 kcal/mol